Isomers, calculated energies in kJ/mol (electronic energies, gas phase; best shapes found; from a machine-learned potential, ±3 kJ/mol)

C=C1S[C@@H]1[C@@H]1N=CNO1 < SC=C=CC1N=CON1 < C#C[C@@H]1S[C@@H]2NO[C@H]1N2 < C#C[C@H](S)[C@@H]1N=CNO1
0, 24, 42, 45

C[SiH-](F)(Cl)OO < OOC[SiH2-](F)Cl < OO[SiH2-](Cl)CF
0, 190, 241